Easiest reactions found, calculated (gas phase, electronic energies; products apart)

C=C=N[C@H](NC)[C@@H](C)CC

| product | barrier (kJ/mol) | reaction energy (kJ/mol) | kind |
|---|---|---|---|
| CC#N.CCC(C)/C=N/C | 86 ± 3 | -54 ± 3 |  |
| CC#N.CCC(C)/C=N\C | 92 ± 3 | -39 ± 3 |  |
| C=C=N/C=N/C.CCCC | 450 ± 3 | +79 ± 3 |  |

CC/C(Cl)=C(/S)C=C=C=O

| product | barrier (kJ/mol) | reaction energy (kJ/mol) | kind |
|---|---|---|---|
| C/C=C(Cl)/C(S)=C\C=C=O | 115 ± 3 | -49 ± 3 | [1,5] hydrogen shift |
| CCC1(Cl)C(=C=O)C=C1S | 142 ± 3 | -3 ± 3 | ring closure (ring of 4) |
| O=C=C/C=C(/S)C1(Cl)CC1 | 218 ± 9 | -8 ± 3 |  |
| CCC1(Cl)OC#CC=C1S | 285 ± 3 | +240 ± 3 | ring closure (ring of 6) |
| CC/C(Cl)=C1\C=C(C=O)S1 | 295 ± 9 | -45 ± 3 |  |

CCCC(=S)C=N

| product | barrier (kJ/mol) | reaction energy (kJ/mol) | kind |
|---|---|---|---|
| CC/C=C1/SC1N | 205 ± 2 | +41 ± 2 |  |
| CCCC(S)=C=N | 263 ± 9 | +49 ± 2 | [1,3] hydrogen shift |
| CC/C=C(\S)C=N | 267 ± 2 | +5 ± 2 | [1,3] hydrogen shift |
| C=CC.N=CC=S | 273 ± 9 | +121 ± 2 | loss of propene |